Calculated start, saddle point and product (electronic energies, gas phase; machine-learned potential, ±0.6 kcal/mol)

C=C/C(=C\N)CCC → C/C=C(\C=N)CCC ([1,5] hydrogen shift)

Start (Å)
C -1.27 -0.95 2.70
C -1.09 -1.02 1.37
C -0.10 -0.29 0.57
C 1.14 0.00 1.00
N 1.66 -0.26 2.27
C -0.56 0.06 -0.83
C 0.43 0.79 -1.71
C -0.16 1.09 -3.08
H -0.70 -0.28 3.33
H -2.04 -1.53 3.18
H -1.76 -1.66 0.81
H 1.83 0.52 0.35
H 2.66 -0.41 2.26
H 1.18 -0.99 2.78
H -0.87 -0.86 -1.33
H -1.47 0.67 -0.75
H 1.34 0.19 -1.83
H 0.74 1.72 -1.23
H 0.55 1.62 -3.72
H -0.44 0.17 -3.60
H -1.05 1.71 -2.99

Saddle point (Å), 30.1 kcal/mol above the start
C -0.83 -1.08 2.79
C -1.07 -0.86 1.40
C -0.20 -0.18 0.56
C 1.13 -0.05 0.99
N 1.50 -0.26 2.25
C -0.59 0.08 -0.88
C 0.43 0.83 -1.73
C -0.13 1.16 -3.10
H -0.72 -0.19 3.41
H -1.43 -1.85 3.26
H -1.89 -1.39 0.92
H 1.90 0.08 0.24
H 2.49 -0.48 2.32
H 0.53 -1.02 2.75
H -0.83 -0.87 -1.37
H -1.52 0.66 -0.88
H 1.33 0.23 -1.85
H 0.73 1.74 -1.21
H 0.60 1.71 -3.71
H -0.41 0.26 -3.64
H -1.02 1.79 -3.01

Product (Å), -1.2 kcal/mol from the start
C -0.76 -0.77 2.92
C -0.98 -0.47 1.47
C -0.09 -0.49 0.47
C 1.33 -0.84 0.64
N 2.01 -0.62 1.71
C -0.48 -0.18 -0.95
C 0.15 1.11 -1.47
C -0.20 1.36 -2.93
H -0.74 0.15 3.50
H -1.58 -1.38 3.30
H -2.00 -0.21 1.20
H 1.80 -1.29 -0.24
H 2.96 -0.95 1.59
H 0.18 -1.28 3.09
H -0.19 -1.01 -1.60
H -1.57 -0.10 -1.01
H 1.24 1.05 -1.36
H -0.18 1.94 -0.85
H 0.25 2.28 -3.30
H 0.15 0.54 -3.56
H -1.28 1.45 -3.06

Bond lengths, start to saddle to product (Å; atoms in order): N5–H14 1.01, 1.33, 2.38; C1–H14 2.45, 1.37, 1.08